Calculated relative energies of isomers, kcal/mol (gas phase, no zero-point energy; best shapes found; machine-learned potential)

[NH2+]=CC[SiH3]  0.0
C=C[NH2+][SiH3]  5.2 ± 0.3
[NH3+]C1C[SiH2]1  20.6 ± 0.3

O=C1CC(=S)OCN1  0.0
O=C1C=C(S)OCN1  5.0 ± 0.6
OC1=NCOC(=S)C1  8.0 ± 0.6
OC1=CC(=S)OCN1  10.6 ± 0.6
C=NC(=O)CC(=O)S  12.4 ± 0.6
C=C(S)OCN=C=O  23.7 ± 0.6

OC1CCC[NH2+]1  0.0
[NH2+]=CCCCO  4.1 ± 0.4
CCCOC=[NH2+]  8.1 ± 0.4
N=CCCC[OH2+]  45.5 ± 0.4

CC1=CCOP(S)N1  0.0
C[C@H]1[C@H]2COP1NS2  11.0 ± 0.6
CC1=CCOP1NS  21.0 ± 0.6
CC(=C/CO)/P=N/S  56.2 ± 0.6